Lowest calculated barriers found (electronic energies, gas phase; products apart; closed-shell steps only; machine-learned potential, ±0.6 kcal/mol)

From C=C1C[C@H](OC)[C@@](N)(F)O1

| product | barrier (kcal/mol) | reaction energy (kcal/mol) |
|---|---|---|
| C=C1CC(OC)C(=N)O1.F | 35.8 | 14.7 |
| C=C1CC(OC)=C(N)O1.F | 43.3 | 25.1 |
| COC(CC(C)=O)C(=N)F | 49.8 | 0.6 |
| C=C(O)CC(OC)C(=N)F | 55.8 | 11.1 |
| C=C=C[C@H](OC)[C@](N)(O)F | 89.2 | 24.9 |
| C=C(CCOC)OC(=N)F | 106.8 | 18.8 |

---

From COC(C)(Br)NN

| product | barrier (kcal/mol) | reaction energy (kcal/mol) |
|---|---|---|
| Br.C=C(NN)OC | 22.3 | 23.8 |
| C/C(Br)=N/N.CO | 63.4 | 9.6 |

---

From CC#C/C(=C\C)ON

| product | barrier (kcal/mol) | reaction energy (kcal/mol) |
|---|---|---|
| CC=C=C=CC.N=O | 57.2 | 36.3 |
| C=C=C=C(CC)ON | 68.2 | 10.3 |
| C=C=C=C=CC.NO | 78.0 | 36.8 |

---

From C=NC(NCC)C(C)C

| product | barrier (kcal/mol) | reaction energy (kcal/mol) |
|---|---|---|
| C/N=C/C(C)C.CC=N | 38.8 | 12.0 |
| C=NC=C(C)C.CCN | 75.3 | 16.1 |
| C=C.C=NC(N)C(C)C | 75.7 | 20.3 |
| C=NCC(C)(C)NCC | 119.5 | 1.9 |